Loss of methane: 6 computed examples (gas phase, no zero-point energy; products apart; closed-shell steps only; machine-learned potential)

barrier, reaction energy in kJ/mol
CCC1=C(O)CC=C1C>>C.C=C1C(=O)CC=C1C  278 ± 2  +26 ± 2
C[C@@]1(C=O)C[C@H](O)N=N1>>C.O=CC1=NN=C(O)C1  301 ± 3  +9 ± 3
CB1CCC=CC1(C)C>>C.CB1CC=CC=C1C  255 ± 3  +26 ± 3
COCC(c1ccccc1)S(C)(=O)=O>>C.COCC(c1ccccc1)=S(=O)=O  388 ± 9  +153 ± 4
CC(=O)NC(F)c1ccccc1>>C.O=C=NC(F)c1ccccc1  367 ± 4  +77 ± 4
C[C@@](O)(CF)[C@@H](N)CF>>C.NC(CF)C(=O)CF  369 ± 3  +61 ± 3